Calculated reaction path (gas phase, electronic energies; ±0.6 kcal/mol)

C/C(CCl)=C(/N)CF → C=C(C)C(=N)CF.Cl (loss of hydrogen chloride)

17
reactant, positions in Å
C 1.4 0.7 0.9
C 0.5 -0.3 0.2
C 0.7 -1.7 0.5
Cl -0.4 -2.4 1.8
C -0.6 0.1 -0.5
N -1.5 -0.8 -1.0
C -0.9 1.6 -0.8
F -1.6 1.6 -2.0
H 1.2 1.7 0.7
H 2.5 0.5 0.6
H 1.4 0.5 2.0
H 1.7 -1.9 0.8
H 0.5 -2.3 -0.4
H -1.7 -1.5 -0.4
H -2.3 -0.4 -1.5
H 0.0 2.2 -0.9
H -1.5 2.0 -0.0

17
transition state, 18.0 kcal/mol above the reactant
C 1.7 0.7 0.3
C 0.6 -0.3 -0.1
C 0.8 -1.6 -0.2
Cl -0.5 -2.7 1.7
C -0.7 0.2 -0.3
N -1.7 -0.7 -0.1
C -1.1 1.6 -0.5
F -0.3 2.1 -1.5
H 1.8 1.5 -0.4
H 2.6 0.2 0.5
H 1.4 1.2 1.3
H 1.8 -2.0 0.1
H 0.2 -2.3 -0.7
H -1.5 -1.6 0.5
H -2.6 -0.4 -0.2
H -0.9 2.2 0.4
H -2.1 1.7 -0.8

17
product, +8.8 kcal/mol relative to the reactant
C 1.7 0.8 0.4
C 0.7 -0.2 -0.1
C 1.0 -1.5 -0.4
Cl -1.4 -3.2 1.8
C -0.7 0.2 -0.2
N -1.7 -0.6 0.1
C -1.0 1.6 -0.6
F -0.2 1.9 -1.8
H 1.8 1.6 -0.3
H 2.7 0.3 0.5
H 1.4 1.2 1.4
H 2.0 -1.8 -0.3
H 0.3 -2.2 -0.7
H -1.5 -2.1 1.1
H -2.6 -0.2 -0.1
H -0.7 2.3 0.2
H -2.0 1.7 -0.9

Bond lengths, start to saddle to product (Å; atoms in order): C3–Cl4 1.82, 2.56, 3.69; N6–H14 1.01, 1.06, 1.81; Cl4–H14 2.66, 1.96, 1.31